Calculated reaction energies (gas phase, no zero-point energy; products apart)

**CC1=C[C@](C)(C(O)O)[C@@H](O)C1**
* CC1=C[C@H](C)C[C@@H]1O.O=CO, energy change 3.7 ± 0.4 kcal/mol
* CC1=C[C@](C)(C=O)[C@@H](O)C1.O, energy change 10.5 ± 0.5 kcal/mol
* CC1=CC(C)(C(O)O)C=C1.O, energy change 10.6 ± 0.5 kcal/mol
* C.CC1=CC(O)C(C(O)O)=C1, energy change 21.6 ± 0.5 kcal/mol
* CC1=C[C@@H](C)[C@@H](O)C1.O=CO, energy change 3.8 ± 0.5 kcal/mol
* C[C@]12C[C@H](O1)[C@@](C)(C(O)O)C2, energy change 17.1 ± 0.5 kcal/mol
* CC(C)=CC(C)(C=O)C(O)O, energy change 9.7 ± 0.5 kcal/mol
* C/C(=C/C(C)C(O)O)CC=O, energy change 8.4 ± 0.4 kcal/mol

**[BH3-][NH+]=C**
* BNC, energy change -35.7 ± 0.2 kcal/mol
* BN=C.[H][H], energy change 7.1 ± 0.2 kcal/mol
* BN[CH].[H][H], energy change 52.6 ± 0.2 kcal/mol
* [BH2-]1C[NH2+]1, energy change -10.1 ± 0.2 kcal/mol

**C=C/C=C(\PC(=O)Br)C(=C)O**
* C=C(O)C(/C=C\C)=P/C(=O)Br, energy change 1.6 ± 0.8 kcal/mol
* C=C/C=C1\P=C(Br)OC1(C)O, energy change -3.6 ± 0.8 kcal/mol
* C=C/C=C1\PC(O)(Br)CC1=O, energy change -13.3 ± 0.8 kcal/mol
* C=CCC1(PC(=O)Br)CC1=O, energy change 17.8 ± 0.8 kcal/mol
* C=C=C/C(PC(=O)Br)=C(\C)O, energy change 11.7 ± 0.8 kcal/mol